Computed reactant, transition state and product (electronic energies, gas phase; ±0.6 kcal/mol)

CC(C)/C=C/C(=O)C#N → CC(C)C1C=C(C#N)O1 (ring closure (ring of 4))

18
reactant, positions in Å
C 0.358 0.877 2.139
C 0.658 0.881 0.637
C -0.257 1.847 -0.100
C 0.603 -0.520 0.122
C -0.205 -0.981 -0.841
C -0.148 -2.399 -1.231
O 0.568 -3.242 -0.742
C -1.068 -2.776 -2.328
N -1.791 -3.053 -3.190
H -0.673 0.570 2.317
H 0.492 1.875 2.554
H 1.015 0.193 2.675
H 1.694 1.214 0.511
H -1.303 1.567 0.031
H -0.040 1.872 -1.167
H -0.131 2.854 0.294
H 1.275 -1.235 0.587
H -0.911 -0.351 -1.365

18
transition state, 47.2 kcal/mol above the reactant
C 0.626 0.368 2.084
C 0.584 0.848 0.631
C -0.638 1.707 0.348
C 0.697 -0.328 -0.272
C 0.037 -0.505 -1.535
C -0.439 -1.766 -1.308
O -0.309 -2.068 -0.050
C -0.951 -2.731 -2.250
N -1.382 -3.486 -3.015
H -0.246 -0.247 2.299
H 0.627 1.223 2.759
H 1.518 -0.227 2.279
H 1.496 1.432 0.447
H -1.547 1.120 0.479
H -0.631 2.098 -0.668
H -0.675 2.551 1.035
H 1.515 -1.005 -0.046
H -0.149 0.211 -2.316

18
product, 22.7 kcal/mol relative to the reactant
C 0.710 0.277 2.096
C 0.534 0.725 0.648
C -0.851 1.313 0.416
C 0.830 -0.437 -0.273
C 0.444 -0.388 -1.731
C -0.403 -1.389 -1.462
O -0.160 -1.540 -0.112
C -1.339 -2.201 -2.161
N -2.100 -2.855 -2.737
H -0.007 -0.506 2.336
H 0.542 1.112 2.775
H 1.712 -0.110 2.276
H 1.288 1.484 0.418
H -1.616 0.548 0.545
H -0.951 1.731 -0.584
H -1.044 2.107 1.136
H 1.819 -0.856 -0.088
H 0.728 0.180 -2.596

Bond lengths, start to saddle to product (Å; atoms in order): C4-O7 2.86, 2.02, 1.49


CCC(C#N)CCO → CCC1CCOC1=N

19
reactant, positions in Å
C 2.260 -0.426 -1.432
C 1.346 0.522 -0.673
C 0.021 -0.123 -0.259
C 0.267 -1.251 0.649
N 0.431 -2.129 1.385
C -0.946 0.887 0.372
C -2.240 0.285 0.910
O -2.115 -0.257 2.210
H 1.780 -0.786 -2.341
H 3.185 0.073 -1.716
H 2.519 -1.290 -0.822
H 1.106 1.392 -1.288
H 1.845 0.895 0.223
H -0.457 -0.549 -1.147
H -1.185 1.618 -0.402
H -0.447 1.419 1.184
H -2.625 -0.462 0.208
H -2.989 1.069 0.995
H -1.543 -1.029 2.179

19
transition state, 63.0 kcal/mol above the reactant
C 2.452 -0.216 -0.743
C 1.269 0.677 -0.402
C -0.074 -0.046 -0.512
C -0.170 -1.164 0.466
N -0.196 -2.318 0.817
C -1.282 0.870 -0.205
C -2.114 0.180 0.883
O -1.149 -0.395 1.745
H 2.378 -0.589 -1.764
H 3.389 0.331 -0.652
H 2.498 -1.077 -0.076
H 1.236 1.536 -1.074
H 1.363 1.069 0.612
H -0.164 -0.499 -1.501
H -1.870 1.082 -1.097
H -0.904 1.815 0.185
H -2.750 -0.598 0.446
H -2.743 0.887 1.422
H -0.952 -1.683 1.685

19
product, -4.3 kcal/mol relative to the reactant
C 2.220 -0.542 -1.042
C 1.267 0.530 -0.528
C -0.150 0.025 -0.301
C -0.331 -0.831 0.932
N 0.528 -1.597 1.451
C -1.199 1.110 -0.066
C -2.287 0.340 0.664
O -1.583 -0.641 1.444
H 1.876 -0.933 -2.001
H 3.217 -0.130 -1.189
H 2.281 -1.365 -0.336
H 1.222 1.354 -1.245
H 1.642 0.945 0.409
H -0.460 -0.584 -1.158
H -1.552 1.573 -0.984
H -0.787 1.885 0.582
H -2.952 -0.177 -0.031
H -2.879 0.939 1.349
H 0.144 -2.038 2.283

Bond lengths, start to saddle to product (Å; atoms in order): O8-H19 0.96, 1.30, 2.38; C4-O8 3.02, 1.79, 1.37; N5-H19 2.39, 1.31, 1.02


NC[C@@]1(F)[NH2+][BH2-][C@H]1O → F.NCC1=C(O)[BH2-][NH2+]1 (loss of hydrogen fluoride)

18
reactant, positions in Å
B 0.628 -1.757 0.431
C 0.537 -0.310 1.179
O 1.643 0.569 1.171
C -0.608 0.047 0.225
N -0.900 -1.371 -0.135
F -1.744 0.584 0.802
C -0.273 0.857 -1.009
N -0.254 2.264 -0.673
H 0.613 -2.778 1.058
H 1.373 -1.739 -0.518
H 0.127 -0.347 2.191
H 2.356 0.107 0.728
H -1.168 -1.519 -1.101
H -1.630 -1.733 0.468
H 0.714 0.553 -1.352
H -1.001 0.591 -1.790
H -1.188 2.609 -0.507
H 0.156 2.805 -1.418

18
transition state, 60.5 kcal/mol above the reactant
B 0.717 -1.977 0.452
C 0.940 -0.348 0.651
O 1.953 0.508 0.965
C -0.075 -0.051 -0.258
N -0.612 -1.397 -0.387
F -1.724 0.252 1.027
C -0.465 1.091 -1.122
N -0.458 2.296 -0.319
H 0.420 -2.646 1.395
H 1.465 -2.469 -0.345
H -0.074 -0.160 1.293
H 2.463 0.108 1.673
H -0.674 -1.703 -1.352
H -1.527 -1.370 0.074
H 0.300 1.169 -1.902
H -1.423 0.846 -1.593
H -1.180 2.182 0.386
H -0.664 3.101 -0.891

18
product, 5.8 kcal/mol relative to the reactant
B 0.758 -1.951 0.447
C 1.131 -0.387 0.373
O 2.086 0.437 0.829
C 0.091 -0.062 -0.421
N -0.482 -1.416 -0.555
F -1.732 0.159 1.775
C -0.464 1.137 -1.127
N -0.510 2.288 -0.231
H 0.297 -2.371 1.474
H 1.471 -2.713 -0.149
H -0.857 0.122 1.454
H 2.681 -0.074 1.381
H -0.451 -1.794 -1.495
H -1.424 -1.510 -0.187
H 0.177 1.402 -1.971
H -1.440 0.858 -1.546
H -1.248 2.176 0.451
H -0.705 3.131 -0.753

Changing bonds at start, saddle and product (Å; atoms numbered as listed): C2-H11 1.09, 1.22, 2.32; C4-F6 1.38, 2.11, 2.86; F6-H11 2.51, 1.72, 0.93